Partners for ClC1CO1: lowest computed barriers found (gas phase, no zero-point energy; relative to separate molecules; closed-shell steps only; machine-learned potential)

| partner | products | barrier (kcal/mol) | reaction energy (kcal/mol) |
|---|---|---|---|
| hydrazine | NNCC(O)Cl | 39 ± 1 | -37 ± 1 |
| formonitrile oxide | O=[N+]=CCC([O-])Cl | 25 ± 1 | 9 ± 2 |
| nitric acid | O=[N+]([O-])OC(Cl)CO | 36 ± 1 | -28 ± 1 |
| methanethiol | CSC(Cl)CO | 51 ± 2 | -37 ± 1 |
| methylenetrimethylphosphorane | CP(C)(C)(C)C1(Cl)CO1 | 16 ± 1 | -6 ± 1 |
| methyl vinyl ether | CO[C@@H](Cl)C[C@H]1CO1 | 57 ± 1 | -28 ± 1 |
| hydrogen chloride | OCC(Cl)Cl | 34 ± 1 | -29 ± 1 |